Calculated barriers (gas phase, electronic energies; machine-learned potential)

From CC[C@@H]1O[C@@H]1SC
  CCC(C=O)SC   barrier 209 ± 2 kJ/mol
  CCC(=O)CSC   barrier 210 ± 9 kJ/mol
  C/C=C/C(O)SC   barrier 253 ± 2 kJ/mol
  CCCC(=O)SC   barrier 261 ± 9 kJ/mol
  C/C=C\C(O)SC   barrier 268 ± 2 kJ/mol
  CSC(O)C1CC1   barrier 280 ± 2 kJ/mol
  CCC(C=S)OC   barrier 310 ± 2 kJ/mol

---

From C=CC(=C)C(=O)/N=N\CC
  C=CC(=C)/C(O)=N/N=C\C   barrier 135 ± 3 kJ/mol  ([1,5] hydrogen shift)

---

From CC(=C=S)NCO
  CC1=C(S)OCN1   barrier 137 ± 2 kJ/mol
  C=O.CC(=N)C=S   barrier 143 ± 9 kJ/mol  (loss of formaldehyde)
  C/C(C=S)=N\CO   barrier 225 ± 9 kJ/mol  ([1,3] hydrogen shift)
  C=NC(C)=C=S.O   barrier 248 ± 2 kJ/mol  (loss of water)

---

From C=C(C)N(C)BCO
  CN1BCOC1(C)C   barrier 218 ± 2 kJ/mol
  C=C(C)N(C)B1CO1.[H][H]   barrier 232 ± 3 kJ/mol  (loss of hydrogen)
  CC(C)=[N+](C)/[BH-]=C/O   barrier 272 ± 9 kJ/mol  ([1,5] hydrogen shift)
  CC1COCBN1C   barrier 288 ± 2 kJ/mol
  C=C(C)N(C)B(C)O   barrier 387 ± 2 kJ/mol